Isomers, calculated energies in kcal/mol (electronic energies, gas phase; best shapes found)

C#CCC1ON=NC1=O  0
C=C=COc1conn1  10 ± 1
C#C[C@H]1O[C@@]12CON=N2  27 ± 1

---

CCCC(C#N)CC  0
CCC1CCCC1=N  2 ± 1
CC[C@]1(C=N)C[C@H]1C  25 ± 1
CCCC(=C=N)CC  27 ± 1

---

Cc1scc(O)c1C  0
CC(O)=C=C(C)C=S  44 ± 1
CC#CC(C)(O)C=S  50 ± 1
C/C=C1/OC1(C)C=S  55 ± 1
CC#C[C@]1(C)O[C@@H]1S  61 ± 1
CC1=C=C(C)C(O)S1  71 ± 2

---

CSCC1=CCNCC1=O  0
CSCC1=C(O)CNC=C1  3 ± 1
CSCC1=CC=NCC1O  6 ± 1
CSCC1=CCNC=C1O  7 ± 1
C=C(O)/C(=C\C=N)CSC  20 ± 1
CSCC1=CCN2CC12O  24 ± 1

---

C[C@H]1OC[C@H](S)C1=O  0
CO/C(C)=C(/O)C=S  17 ± 1
COC(C)C(=O)C=S  23 ± 1
COC(C)C(O)=C=S  35 ± 1
C=[O+]C(C)/C(O)=C\[S-]  67 ± 2

---

CC1(Br)COCSC1(N)N  0
CC(Br)COCSC(=N)N  7 ± 1
CC(Br)(COCS)C(=N)N  7 ± 1
C[C@]1(Br)COC[C@@]1(N)SN  10 ± 1

---

O=C1C[C@H]2NO[C@@H]3[C@H]2N13  0
O=C=CC1CN=CON1  0
O=C=C[C@H]1NO[C@H]2N[C@@H]12  19 ± 1
OC1=C[C@@H]2[C@@H]3N[C@@H]3ON12  36 ± 1
O=C/C=C/NOC1C=N1  39 ± 1
O=C=CC1[CH-][NH+]=CON1  43 ± 1
O=C=C[C@@H](N[O-])[C@H]1C=[NH+]1  85 ± 2

---

CC1=CO[C@H](N)[C@@H]1F  0
C[C@@H](C=O)[C@@H](F)C=N  7 ± 1
C[C@]1(C=O)[C@@H](F)[C@H]1N  20 ± 1

---

C=C(SC(=O)F)/C(C)=C/C  0
C[C@H]1CC(=S)[C@]1(C)C(=O)F  0
CC1=C(SC(=O)F)CC1C  3 ± 1
CC1=C(C)[C-](/[S+]=C(\O)F)C1  70 ± 1

---

CC(=O)C(=N)NC=O  0
CC(=O)C(=N)/N=C/O  16 ± 1
C=C(O)C(=N)/N=C/O  22 ± 1
C=C([O-])C(=[NH2+])/N=C/O  38 ± 1